Lowest calculated barriers found (electronic energies, gas phase; reactants and products apart; closed-shell steps only)

**CC(C)/C=C(/C=S)CN**
  CC(C)CC1(C=S)CN1   barrier 70.2 ± 2.1 kcal/mol, ΔE 11.4 ± 0.6 kcal/mol
  CC(C)CC1=CSNC1   barrier 92.5 ± 0.6 kcal/mol, ΔE -1.4 ± 0.6 kcal/mol
  C=N.CC(C)/C=C/C=S   barrier 107.5 ± 0.7 kcal/mol, ΔE 23.2 ± 0.6 kcal/mol

* * *

**CC1=C(N)N(O)CC1CN**
  C[C@@H]1[C@H](CN)CN2O[C@@]12N   barrier 54.0 ± 0.7 kcal/mol, ΔE 1.9 ± 0.7 kcal/mol
  C=N.CC1=CCN(O)C1N   barrier 61.1 ± 0.7 kcal/mol, ΔE 27.3 ± 0.7 kcal/mol
  C=C1CN(O)C(N)=C1C.N   barrier 73.1 ± 0.7 kcal/mol, ΔE 7.9 ± 0.7 kcal/mol
  C/C(=[C-]\[NH3+])C(CN)CN=O   barrier 95.3 ± 0.7 kcal/mol, ΔE 85.5 ± 0.7 kcal/mol

* * *

**CO[C@@H]1N[C@]1(C)SC**
  C=C(SC)C(N)OC   barrier 60.7 ± 0.6 kcal/mol, ΔE -12.3 ± 0.6 kcal/mol
  CO.CSC1(C)C=N1   barrier 62.6 ± 0.6 kcal/mol, ΔE 25.6 ± 0.6 kcal/mol
  COC1N=C1C.CS   barrier 64.2 ± 0.6 kcal/mol, ΔE 23.1 ± 0.6 kcal/mol
  CNC(C)(C=O)SC   barrier 70.7 ± 0.6 kcal/mol, ΔE -24.4 ± 0.6 kcal/mol
  C=C1NC1OC.CS   barrier 80.1 ± 0.6 kcal/mol, ΔE 34.5 ± 0.6 kcal/mol

* * *

**CC#CC[SiH](C)C**
  C/C=C1/C[Si]1(C)C   barrier 60.9 ± 0.5 kcal/mol, ΔE 7.2 ± 0.5 kcal/mol
  C=C=CC.C=[SiH]C   barrier 63.3 ± 0.5 kcal/mol, ΔE 57.6 ± 0.5 kcal/mol
  C=C1[C@@H](C)C[Si@@H]1C   barrier 84.6 ± 2.1 kcal/mol, ΔE -1.0 ± 0.5 kcal/mol

* * *

**CCC/N=C(/Cl)C(C)C**
  C=C.C=NC(Cl)C(C)C   barrier 61.1 ± 0.7 kcal/mol, ΔE 31.4 ± 0.6 kcal/mol

* * *

**NSCC1=CC1**
  C=C1CC1SN   barrier 35.6 ± 0.6 kcal/mol, ΔE -13.7 ± 0.4 kcal/mol
  C=C1CC1.N=S   barrier 39.6 ± 0.4 kcal/mol, ΔE 26.5 ± 2.0 kcal/mol
  C=C=CCSN   barrier 48.8 ± 0.5 kcal/mol, ΔE -19.9 ± 0.4 kcal/mol
  N.S=CC1=CC1   barrier 51.4 ± 0.4 kcal/mol, ΔE 7.5 ± 0.4 kcal/mol
  C1CC12CSN2   barrier 56.9 ± 0.4 kcal/mol, ΔE -15.2 ± 0.4 kcal/mol

* * *

**C=C1C[C@@H](C)C[C@]1(F)/C=N/O**
  C=C1CC(C)C=C1/C=N/O.F   barrier 54.9 ± 0.8 kcal/mol, ΔE 7.3 ± 0.8 kcal/mol
  C[C@@H]1C[C@@]2(C)[C@@H](N=O)[C@@]2(F)C1   barrier 61.5 ± 0.8 kcal/mol, ΔE 20.0 ± 0.8 kcal/mol
  C=C1C[C@@H](C)C[C@]1(F)C#N.O   barrier 63.0 ± 0.8 kcal/mol, ΔE -27.3 ± 0.8 kcal/mol
  C[C@@H]1C=C2CN(O)C[C@@]2(F)C1   barrier 67.2 ± 0.8 kcal/mol, ΔE 2.5 ± 0.8 kcal/mol
  C=C(C)C/C(C)=C(F)/C=N/O   barrier 82.7 ± 2.1 kcal/mol, ΔE 13.1 ± 0.8 kcal/mol

* * *

**CC(C)(O)CBr.CC/C=C/NS**
  CCCC(NS)OC(C)(C)CBr   barrier 41.1 ± 0.8 kcal/mol, ΔE -14.2 ± 0.8 kcal/mol
  CCC(CNS)OC(C)(C)CBr   barrier 55.4 ± 0.8 kcal/mol, ΔE -8.6 ± 0.8 kcal/mol
  CC(C)(O)CBr.CCC/C=[NH+]/[S-]   barrier 81.1 ± 0.9 kcal/mol, ΔE 0.1 ± 0.8 kcal/mol